Computed reactions, easiest found (gas phase, no zero-point energy; reactants and products apart; closed-shell steps only)

CCC(F)CC=N

| product | reaction energy (kJ/mol) | barrier (kJ/mol) |
|---|---|---|
| CC/C=C/C=N.F | +43 ± 2 | 241 ± 2 |
| C/C=C/CC=N.F | +57 ± 2 | 254 ± 2 |
| C/C=C\F.C=CN | +113 ± 2 | 278 ± 2 |
| C=C(F)CC.C=N | +111 ± 2 | 352 ± 9 |
| CCC(F)/C=C/N | +1 ± 2 | 375 ± 2 |
| CCC(F)/C=C\N | -2 ± 2 | 382 ± 2 |
| C#N.CCC(C)F | +27 ± 2 | 423 ± 2 |

---

C[C@@H]([C@H](C)N)[C@H](C#N)C[SiH3]

| product | reaction energy (kJ/mol) | barrier (kJ/mol) |
|---|---|---|
| C[C@H]1[C@H](C)NC(=N)[C@@H]1C[SiH3] | -42 ± 3 | 265 ± 3 |
| C.C[C@@H](C=N)[C@H](C#N)C[SiH3] | +67 ± 3 | 363 ± 9 |

---

C=NOC(=C)Br.S=C1C[C@@H]2O[C@H]12

| product | reaction energy (kJ/mol) | barrier (kJ/mol) |
|---|---|---|
| C=NO[C@H](Br)CSC1=C[C@@H]2O[C@H]12 | -44 ± 4 | 174 ± 4 |

---

COC(S)OC.N/C(Br)=C/Cl

| product | reaction energy (kJ/mol) | barrier (kJ/mol) |
|---|---|---|
| COC(S)OC.N=C(Br)CCl | -33 ± 3 | 72 ± 3 |

---

CC/C(C)=C/C(=C=N)C(=O)Cl

| product | reaction energy (kJ/mol) | barrier (kJ/mol) |
|---|---|---|
| CC/C(C)=C/C1=C(Cl)OC1=N | +94 ± 3 | 126 ± 3 |
| CC/C(C)=C/C(C#N)=C(/O)Cl | -23 ± 3 | 136 ± 3 |
| CC/C(C)=C/C(=C=O)C#N.Cl | +34 ± 3 | 154 ± 3 |
| CCC(C)/C=C(\C#N)C(=O)Cl | -76 ± 3 | 187 ± 3 |
| C/C=C(C)\C=C(/[C]N)C(=O)Cl | +114 ± 3 | 258 ± 3 |
| CC1(/C=C(\C=N)C(=O)Cl)CC1 | +32 ± 3 | 307 ± 3 |
| CCC1=C/C(=C(/O)Cl)C(=N)C1 | -81 ± 3 | 361 ± 3 |
| C[C@@]12CCC(=N)[C@]1(C(=O)Cl)C2 | -69 ± 3 | 528 ± 3 |

---

CC(C)=NC=O.O=C(CO)CBr

| product | reaction energy (kJ/mol) | barrier (kJ/mol) |
|---|---|---|
| CC(C)(/N=C\O)C(Br)C(=O)CO | -53 ± 4 | 152 ± 4 |

---

C#COPO.NC1(Cl)C=N1

| product | reaction energy (kJ/mol) | barrier (kJ/mol) |
|---|---|---|
| C#COPOC(N)(Cl)N=C | -130 ± 3 | 101 ± 3 |

---

C=CC1=NN(C)C(Cl)CC1

| product | reaction energy (kJ/mol) | barrier (kJ/mol) |
|---|---|---|
| C=CC(=C)/N=N/C.C=CCl | +225 ± 3 | 292 ± 3 |
| C=C=C1CCC(Cl)N(C)N1 | +132 ± 3 | 331 ± 3 |
| C=CC(=N)CCC(Cl)N=C | +21 ± 3 | 331 ± 3 |
| C=CC1=N[NH+](C)C(Cl)[CH-]C1 | +327 ± 3 | 349 ± 3 |
| C=CC(=N)CC/C(Cl)=N/C | -12 ± 3 | 350 ± 3 |
| C=CC(C/C=C/Cl)/N=N/C | +131 ± 3 | 381 ± 3 |